Loss of methane: 10 computed examples (gas phase, no zero-point energy; products apart; closed-shell steps only)

reaction energy, barrier in kcal/mol
- CC[C@@H](N)[Si@](C)(O)COC → C.CCC(N)/[Si](O)=C/OC: 54.4 ± 0.7, 95.9 ± 0.7
- CN1SC(=O)COC1(C)N → C.CN1SC(=O)COC1=N: 8.4 ± 0.7, 99.5 ± 0.7
- CC(=O)CCC(=O)Oc1ccccc1 → C.O=C=CCC(=O)Oc1ccccc1: 30.2 ± 0.6, 90.9 ± 0.6
- CC(O)(O)C(C)(F)C(=O)F → C.CC(F)(C(=O)O)C(=O)F: 4.4 ± 0.7, 87.2 ± 0.7
- C[C@@H](CN)[C@@]1(C)CCN1 → C.CC(CN)C1=NCC1: 12.1 ± 0.6, 85.2 ± 2.1
- CC[Si](C)(C)C(C)O → C.CC[Si](C)(C)C=O: 14.8 ± 0.6, 90.1 ± 0.6
- C/C(N)=N\C1(C#N)CO1 → C.N#CC1(N=C=N)CO1: 26.4 ± 0.6, 101.6 ± 0.7
- COC1=C(O)C(F)=C[SiH]1OC → C.COC1=C(O)C(F)=C[Si]1=O: 16.9 ± 0.8, 89.1 ± 0.8
- CC[C@@H](N)[Si@](C)(O)COC → C.CC[C@H]1[NH2+][Si@]1([O-])COC: 36.4 ± 0.7, 67.9 ± 0.7
- C=CC(C)C(C)(C)NC(C)=S → C.C=CC(C)C(C)(C)N=C=S: 9.3 ± 0.8, 87.9 ± 0.8